Isomers, calculated energies in kJ/mol (electronic energies, gas phase; best shapes found; ±3 kJ/mol)

| isomer | energy |
|---|---|
| COC(=O)C/C(O)=C/C(=O)OO | 0 |
| COC(=O)CC(=O)CC(=O)OO | 5 |
| COC(=O)CC(=O)CC1(O)OO1 | 72 |
| CO/C(O)=C/C(=O)CC(=O)OO | 76 |
| COC1=CC(=O)CC(O)(OO)O1 | 88 |
| COC1(O)CC(=O)C=C(OO)O1 | 118 |

| isomer | energy |
|---|---|
| CC(=O)/C=C(\[O-])Cc1ccccc1 | 0 |
| C=C([O-])CC(=O)Cc1ccccc1 | 67 |
| CC(=O)[C@H]1C(=O)CC2=C[CH-]C=C[C@H]21 | 177 |

| isomer | energy |
|---|---|
| CC(=O)CCC(=O)CS(C)=O | 0 |
| CC1=CCC(O)(CS(C)=O)O1 | 25 |
| CC(=O)CC/C(O)=C/S(C)=O | 28 |
| CS(=O)CC1=CCC(C)(O)O1 | 35 |
| CC(=O)CC/C(O)=C\S(C)=O | 38 |
| CC(=O)C/C=C(\O)CS(C)=O | 39 |
| C[S+]1C=C([O-])CCC(C)(O)O1 | 101 |
| [CH2-][S+](O)CC(=O)CCC(C)=O | 132 |

| isomer | energy |
|---|---|
| C=C(C(=N)CC)C(C)F | 0 |
| CCC1=C(C(C)F)CN1 | 64 |
| C/C=C1\[NH2+]C[C-]1C(C)F | 263 |